Calculated reaction path (gas phase, no zero-point energy; machine-learned potential, ±1.4 kcal/mol)

C#CC#CC(O)=C=NC → C#CC1=CC(=O)/C1=N/C

Start (Å)
C -1.8 4.1 -1.2
C -1.4 3.1 -0.7
C -1.0 1.9 -0.1
C -0.6 0.9 0.5
C -0.2 -0.3 1.1
O -0.2 -0.3 2.5
C 0.2 -1.3 0.5
N 0.5 -2.3 -0.2
C 1.8 -2.6 -0.6
H -2.1 5.0 -1.7
H -1.1 -0.0 2.8
H 1.9 -2.7 -1.7
H 2.5 -1.9 -0.2
H 2.1 -3.6 -0.2

Saddle point (Å), 78 kcal/mol above the start
C -2.1 3.9 -1.1
C -1.6 2.9 -0.5
C -1.1 1.8 0.0
C -0.7 0.9 0.9
C -0.1 -0.3 1.2
O -0.3 -0.4 2.5
C 0.4 -1.3 0.4
N 0.6 -2.2 -0.3
C 1.9 -2.7 -0.7
H -2.4 4.8 -1.5
H -1.0 0.9 2.1
H 2.1 -2.7 -1.7
H 2.7 -2.1 -0.2
H 2.0 -3.7 -0.3

Product (Å), -33 kcal/mol from the start
C -1.0 1.9 -1.8
C -0.9 1.2 -0.8
C -0.7 0.5 0.4
C -1.4 0.6 1.6
C -0.6 -0.5 2.2
O -0.5 -1.1 3.3
C 0.2 -0.6 0.9
N 1.2 -1.3 0.5
C 1.7 -1.1 -0.9
H -1.1 2.4 -2.7
H -2.2 1.2 1.9
H 1.2 -0.3 -1.4
H 2.7 -0.8 -0.8
H 1.7 -2.0 -1.4

Bond lengths, start to saddle to product (Å; atoms in order): O6-H11 0.96, 1.52, 3.11; C3-C7 3.52, 3.47, 1.52; C4-H11 2.60, 1.29, 1.08


CCNC(Cl)=C=O → CCN=C=C=O.Cl (loss of hydrogen chloride)

Start (Å)
C 0.5 -0.5 -1.4
C 0.5 0.8 -0.6
N -0.6 0.8 0.4
C -0.4 -0.1 1.4
Cl 0.9 -0.1 2.6
C -1.3 -1.1 1.6
O -2.1 -1.9 1.7
H 0.7 -1.3 -0.8
H -0.5 -0.6 -1.9
H 1.3 -0.5 -2.2
H 1.5 0.9 -0.1
H 0.3 1.7 -1.3
H -0.7 1.7 0.8

Saddle point (Å), 49 kcal/mol above the start
C 0.3 -0.6 -1.3
C 0.5 0.7 -0.6
N -0.3 0.9 0.6
C -1.0 0.0 1.3
Cl 1.1 0.8 2.9
C -1.3 -1.3 1.1
O -1.7 -2.3 1.2
H 0.6 -1.4 -0.7
H -0.8 -0.7 -1.6
H 0.9 -0.6 -2.2
H 1.5 0.8 -0.2
H 0.3 1.6 -1.2
H -0.1 1.7 1.2

Product (Å), 25 kcal/mol from the start
C 0.3 -0.7 -1.4
C 0.6 0.4 -0.4
N -0.1 0.5 0.8
C -1.0 -0.3 1.2
Cl 1.0 3.0 2.4
C -1.7 -1.5 0.7
O -2.5 -2.3 0.9
H 0.5 -1.7 -0.9
H -0.7 -0.7 -1.7
H 0.9 -0.6 -2.3
H 1.7 0.4 -0.1
H 0.4 1.4 -0.9
H 0.5 1.9 1.9

Bond lengths, start to saddle to product (Å; atoms in order): N3-H13 1.01, 1.03, 1.88; C4-Cl5 1.76, 2.77, 4.05; Cl5-H13 3.08, 2.29, 1.30